Easiest reactions found, calculated (gas phase, electronic energies; products apart; machine-learned potential, ±0.6 kcal/mol)

reaction, barrier, reaction energy (kcal/mol)
C=C(C)O[C@@]1(N)C[C@@H]1C -> CC(C)=O.CC1CC1=N | 46 | 17
C=C(C)O[C@@]1(N)C[C@@H]1C -> CC(C)=O.CC1=C(N)C1 | 57 | 28
C=C(C)O[C@@]1(N)C[C@@H]1C -> C=C(C)O.CC1CC1=N | 59 | 28